Lowest calculated barriers found (gas phase, no zero-point energy; reactants and products apart; closed-shell steps only; from a machine-learned potential, ±0.7 kcal/mol)

reactant: CS/N=C(N)/C(=C\N)[SiH2]Cl
product: CSN/C(N)=C(\C=N)[SiH2]Cl
reaction energy: 4.6 kcal/mol
barrier: 10.1 kcal/mol

reactant: CS/N=C(N)/C(=C\N)[SiH2]Cl
product: C=S.N=C(N)/C(=C\N)[SiH2]Cl
reaction energy: 20.4 kcal/mol
barrier: 63.3 kcal/mol

reactant: CS/N=C(N)/C(=C\N)[SiH2]Cl
product: CS/N=C(\N)C(C=N)[SiH2]Cl
reaction energy: 6.9 kcal/mol
barrier: 68.5 kcal/mol

reactant: CC(C)=C(C)OCCN
product: CC(C)C1(C)NCCO1
reaction energy: -15.9 kcal/mol
barrier: 65.6 kcal/mol

reactant: CC(C)=C(C)OCCN
product: C=COC(C)=C(C)C.N
reaction energy: 11.2 kcal/mol
barrier: 71.8 kcal/mol

reactant: CC(C)=C(C)OCCN
product: C=C=C(C)C.NCCO
reaction energy: 27.9 kcal/mol
barrier: 76.9 kcal/mol

reactant: CC(C)=C(C)OCCN
product: C=N.COC(C)=C(C)C
reaction energy: 24.9 kcal/mol
barrier: 108.9 kcal/mol

reactant: C=CC(F)N=C.CN(C=O)CP
product: C=N[C@@H](F)[C@H](C)PCN(C)C=O
reaction energy: -29.6 kcal/mol
barrier: 68.5 kcal/mol

reactant: C=CC(F)N=C.CN(C=O)CP
product: C=NC(F)CCPCN(C)C=O
reaction energy: -28.8 kcal/mol
barrier: 70.7 kcal/mol